Easiest reactions found, calculated (gas phase, no zero-point energy; relative to separate molecules; products apart, ions in contact; closed-shell steps only)

C[C@]12O[C@H]1[C@H]2Cl.O=C=C=CN=O
* C[C@]12O[C@H]1[C@]2(Cl)C(=C=O)/C=N\O, activation energy 33.4 ± 2.2 kcal/mol, ΔE = -61.2 ± 2.2 kcal/mol


C/[O+]=C/CC(C)=O
* C=C(C)/[O+]=C/OC, activation energy 30.3 ± 0.3 kcal/mol, ΔE = +1.1 ± 0.3 kcal/mol
* CO/C=C/C(C)=[OH+], activation energy 39.0 ± 0.3 kcal/mol, ΔE = -15.7 ± 0.3 kcal/mol
* COCC1[O+]=C1C, activation energy 45.6 ± 0.3 kcal/mol, ΔE = +33.1 ± 0.3 kcal/mol


O=C(S)C1CCCCC1
* OC(=S)C1CCCCC1, activation energy 30.1 ± 0.6 kcal/mol, ΔE = +1.5 ± 0.6 kcal/mol
* O=C=C1CCCCC1.S, activation energy 63.3 ± 0.6 kcal/mol, ΔE = +31.6 ± 0.6 kcal/mol
* C1CCCCC1.O=C=S, activation energy 70.5 ± 0.6 kcal/mol, ΔE = -5.3 ± 0.6 kcal/mol
* C=CCCC/C=C(\O)S, activation energy 73.5 ± 0.6 kcal/mol, ΔE = +39.0 ± 0.6 kcal/mol
* O[C@@]1(S)[C@@H]2CC[C@H]1CC2, activation energy 89.2 ± 0.6 kcal/mol, ΔE = +9.7 ± 0.6 kcal/mol


CCC(O/C=N/F)C1(C)CC1
* C/C=C\C1(C)CC1.O=CNF, activation energy 48.1 ± 0.8 kcal/mol, ΔE = +21.2 ± 0.8 kcal/mol
* CCC(OC#N)C1(C)CC1.F, activation energy 58.5 ± 0.8 kcal/mol, ΔE = -33.8 ± 0.8 kcal/mol
* C=C(CC)C(CC)O/C=N/F, activation energy 82.2 ± 2.1 kcal/mol, ΔE = -3.5 ± 0.8 kcal/mol


NC1=NCCCC1
* N=C1CCCCN1, activation energy 45.3 ± 0.5 kcal/mol, ΔE = +0.8 ± 0.5 kcal/mol
* [NH3+]C1=CCCC[N-]1, activation energy 76.7 ± 0.5 kcal/mol, ΔE = +54.3 ± 0.5 kcal/mol
* C=CCCC(=N)N, activation energy 83.1 ± 0.5 kcal/mol, ΔE = +16.0 ± 0.5 kcal/mol
* NC1=CCCCN1, activation energy 86.9 ± 0.5 kcal/mol, ΔE = +8.4 ± 0.5 kcal/mol
* N=C1CCCC=N1.[H][H], activation energy 92.7 ± 0.5 kcal/mol, ΔE = +35.0 ± 0.5 kcal/mol
* C=C/N=C(/N)CC, activation energy 97.0 ± 2.1 kcal/mol, ΔE = +17.2 ± 0.5 kcal/mol
* CCCCN=C=N, activation energy 98.7 ± 0.5 kcal/mol, ΔE = +19.6 ± 0.5 kcal/mol


C=N[C@H]1C[C@@H](C(=C)O)CC1=O
* O=C1CCN[C@H]2C[C@@H]1CC2=O, activation energy 31.4 ± 0.8 kcal/mol, ΔE = -19.4 ± 0.8 kcal/mol
* C#N.C=C(O)C1CC=C(O)C1, activation energy 55.3 ± 0.8 kcal/mol, ΔE = +15.9 ± 0.8 kcal/mol
* C=C(O)[C@@H]1CC2=NCO[C@@H]2C1, activation energy 57.1 ± 0.8 kcal/mol, ΔE = +2.1 ± 0.8 kcal/mol
* C=[NH+]C1=C([O-])CC(C(=C)O)C1, activation energy 68.5 ± 0.8 kcal/mol, ΔE = +12.9 ± 0.8 kcal/mol
* C=NC1=C(O)CC(C(=C)O)C1, activation energy 81.2 ± 0.8 kcal/mol, ΔE = +3.5 ± 0.8 kcal/mol
* C=C=O.C=NC1CCCC1=O, activation energy 95.5 ± 0.8 kcal/mol, ΔE = +19.4 ± 0.8 kcal/mol


C=NC(C)(C)C(NC)NO
* C/N=C\NO.CN=C(C)C, activation energy 51.0 ± 0.7 kcal/mol, ΔE = +15.7 ± 0.7 kcal/mol
* C=NC(C)(C)/C=N\O.CN, activation energy 53.5 ± 0.7 kcal/mol, ΔE = +10.7 ± 0.7 kcal/mol
* C=NC(C)(C)C(=N)NC.O, activation energy 60.6 ± 0.7 kcal/mol, ΔE = -38.8 ± 0.7 kcal/mol
* C=NC(C)(C)/C=[NH+]/C.N[O-], activation energy 103.0 ± 0.8 kcal/mol, ΔE = +57.4 ± 2.1 kcal/mol


C[C@H]1[C@H](N)[C@@H]1OCOCF
* CCC(C=N)OCOCF, activation energy 56.2 ± 0.7 kcal/mol, ΔE = -12.9 ± 0.7 kcal/mol
* C[C@@H]([C]N)[C@@H]1COCO1.F, activation energy 72.3 ± 0.7 kcal/mol, ΔE = +21.6 ± 0.7 kcal/mol
* CO[C@@H]1[C@@H](C)[C@@H]1N.O=CF, activation energy 73.0 ± 0.7 kcal/mol, ΔE = +2.5 ± 0.7 kcal/mol


CC[SiH2]CC=S
* CC[SiH]1CCS1, activation energy 47.1 ± 0.5 kcal/mol, ΔE = -25.0 ± 0.4 kcal/mol
* CC[SiH2]/C=C\S, activation energy 54.6 ± 0.4 kcal/mol, ΔE = +3.1 ± 0.4 kcal/mol
* C=CS.CC=[SiH2], activation energy 56.3 ± 0.4 kcal/mol, ΔE = +54.9 ± 0.4 kcal/mol
* SC1CC[SiH2]C1, activation energy 66.3 ± 0.4 kcal/mol, ΔE = -11.8 ± 0.4 kcal/mol
* C[C@H]1[SiH2]C[C@@H]1S, activation energy 70.6 ± 0.5 kcal/mol, ΔE = +4.1 ± 0.4 kcal/mol


COC(=O)C1(C)BC1
* BCC(=C)C(=O)OC, activation energy 11.5 ± 0.6 kcal/mol, ΔE = -6.5 ± 0.6 kcal/mol
* COC(=[OH+])C1(C)[BH-]=C1, activation energy 32.6 ± 0.6 kcal/mol, ΔE = +27.8 ± 0.6 kcal/mol
* B/C=C(\C)C(=O)OC, activation energy 36.4 ± 0.6 kcal/mol, ΔE = -10.4 ± 0.6 kcal/mol
* COC1=[O+][BH2-]C=C1C, activation energy 47.2 ± 0.6 kcal/mol, ΔE = -30.9 ± 0.6 kcal/mol
* B/C=C(/C)C(=O)OC, activation energy 48.3 ± 0.6 kcal/mol, ΔE = -8.8 ± 0.6 kcal/mol


CC/N=N/CF.O=C1CNC1S
* CCN(/N=C/F)[C@]1(O)CN[C@@H]1S, activation energy 24.5 ± 0.8 kcal/mol, ΔE = -15.3 ± 0.8 kcal/mol


CC1=C(Cl)SCC1N
* C/C(=C/CN)C(=S)Cl, activation energy 59.1 ± 0.6 kcal/mol, ΔE = +17.5 ± 0.6 kcal/mol
* C/C(N)=C(/C)C(=S)Cl, activation energy 70.2 ± 0.6 kcal/mol, ΔE = +4.8 ± 0.6 kcal/mol
* C[C@@H]1[C@@]2(Cl)SC[C@@]12N, activation energy 72.0 ± 0.7 kcal/mol, ΔE = +27.4 ± 0.6 kcal/mol
* C=C(N)C(C)C(=S)Cl, activation energy 77.1 ± 0.6 kcal/mol, ΔE = +11.5 ± 0.6 kcal/mol
* C[C@]12N[C@H]1CS[C@@H]2Cl, activation energy 80.8 ± 0.6 kcal/mol, ΔE = +11.5 ± 0.6 kcal/mol
* C/C=C(\Cl)SCC=N, activation energy 100.5 ± 0.7 kcal/mol, ΔE = +18.3 ± 0.6 kcal/mol
* CS/C(Cl)=C(/C)C=N, activation energy 101.0 ± 0.6 kcal/mol, ΔE = +13.1 ± 0.6 kcal/mol